[R][SiH2]Cl with methyl vinyl ether (addition): computed barriers for 6 substituents R (gas phase, electronic energies; relative to separate molecules; closed-shell steps only; lowest routes found; from a machine-learned potential, ±2 kJ/mol)

R = chloro: C=COC.Cl[SiH2]Cl → COC(C)[SiH](Cl)Cl

barrier, kJ/mol
C=COC.Cl[SiH2]Cl → COC(C)[SiH](Cl)Cl: 246
C=COC.CO[SiH2]Cl → CO[C@H](C)[Si@H](Cl)OC: 276
C=COC.N#C[SiH2]Cl → CO[C@H](C)[Si@H](Cl)C#N: 231
C=COC.C=C[SiH2]Cl → C=C[Si@H](Cl)[C@H](C)OC: 245
C=C(C)[SiH2]Cl.C=COC → C=C(C)[Si@H](Cl)[C@H](C)OC: 253
C=COC.Cl[SiH2]Oc1ccccc1 → CO[C@H](C)[Si@H](Cl)Oc1ccccc1: 230